Loss of fluoromethane: 5 computed examples (gas phase, no zero-point energy; products apart; closed-shell steps only; ±0.6 kcal/mol)

reaction energy in kcal/mol
C/C(=N/P(C)CF)NCl>>C/P=N/C(C)=N/Cl.CF  17.7
CS[C@@]1(F)[C@@H]2C[C@@H]21>>CF.S=C1[C@H]2C[C@@H]12  22.1
COC(F)(CCl)C(=O)O>>CF.O=C(O)C(=O)CCl  12.6
CNC(F)N(C)C>>CF.CN(C)C=N  14.0
CCC(C)(F)SC>>CCC(C)=S.CF  23.7